Computed reactant, transition state and product (gas phase, electronic energies; ±0.6 kcal/mol)

C=CB(/C=C/O)CF → C=CB(CF)CC=O ([1,3] hydrogen shift)

Start (Å)
C -1.62 1.26 1.05
C -1.38 -0.04 0.79
B -0.33 -0.53 -0.24
C 1.03 0.13 -0.45
C 1.57 0.94 0.49
O 2.79 1.52 0.44
C -0.67 -1.77 -1.15
F -1.95 -2.30 -0.93
H -2.42 1.58 1.70
H -1.04 2.04 0.57
H -2.05 -0.76 1.25
H 1.64 -0.09 -1.32
H 1.07 1.17 1.41
H 3.21 1.29 -0.39
H 0.05 -2.58 -0.98
H -0.60 -1.51 -2.21

Saddle point (Å), 57.6 kcal/mol above the start
C -1.44 1.30 1.06
C -1.39 0.02 0.65
B -0.26 -0.55 -0.26
C 1.15 0.00 -0.22
C 1.65 0.90 0.77
O 2.32 1.84 0.25
C -0.59 -1.71 -1.28
F -1.95 -2.04 -1.32
H -2.27 1.68 1.65
H -0.69 2.02 0.77
H -2.22 -0.62 0.92
H 1.98 -0.55 -0.68
H 1.52 0.89 1.85
H 1.83 1.23 -0.78
H -0.04 -2.62 -1.02
H -0.29 -1.45 -2.30

Product (Å), -1.4 kcal/mol from the start
C -1.40 1.81 0.39
C -1.52 0.50 0.11
B -0.32 -0.37 -0.30
C 1.13 0.24 -0.53
C 1.81 0.50 0.79
O 1.84 1.58 1.33
C -0.46 -1.92 -0.50
F -1.73 -2.42 -0.22
H -2.25 2.40 0.71
H -0.45 2.32 0.32
H -2.50 0.04 0.22
H 1.76 -0.46 -1.09
H 2.27 -0.38 1.27
H 1.07 1.18 -1.07
H 0.25 -2.46 0.14
H -0.21 -2.19 -1.53

Changing bonds at start, saddle and product (Å; atoms numbered as listed): O6–H14 0.96, 1.29, 2.55; C4–H14 2.47, 1.51, 1.09


CNCC1=CC(C)C1=O → C/C=C/C(=C=O)CNC (ring opening)

Start (Å)
C 1.12 2.54 0.98
N -0.17 1.99 1.36
C -0.91 1.47 0.22
C -0.40 0.13 -0.19
C 0.38 -0.82 0.37
C 0.31 -1.81 -0.79
C -0.36 -3.15 -0.55
C -0.58 -0.70 -1.41
O -1.18 -0.60 -2.45
H 1.06 3.29 0.19
H 1.77 1.74 0.63
H 1.60 2.98 1.86
H -0.72 2.71 1.81
H -0.86 2.14 -0.65
H -1.96 1.38 0.49
H 0.88 -0.86 1.33
H 1.26 -1.93 -1.32
H -0.53 -3.66 -1.49
H 0.26 -3.79 0.08
H -1.32 -3.01 -0.05

Saddle point (Å), 29.2 kcal/mol above the start
C 1.31 2.32 0.73
N -0.05 2.06 1.21
C -0.95 1.68 0.14
C -0.73 0.25 -0.26
C -0.25 -0.85 0.45
C 0.24 -1.80 -0.48
C 0.11 -3.28 -0.30
C -0.97 -0.40 -1.46
O -1.64 -0.58 -2.42
H 1.35 3.08 -0.06
H 1.72 1.40 0.32
H 1.93 2.63 1.56
H -0.40 2.89 1.66
H -0.86 2.32 -0.76
H -1.98 1.80 0.50
H -0.40 -1.02 1.51
H 1.03 -1.46 -1.14
H -0.22 -3.75 -1.23
H 1.06 -3.74 -0.03
H -0.63 -3.52 0.47

Product (Å), 0.8 kcal/mol from the start
C 1.26 2.29 0.32
N 0.08 1.88 1.05
C -1.04 1.57 0.17
C -0.79 0.29 -0.58
C -0.56 -0.97 0.14
C 0.11 -2.03 -0.31
C 0.26 -3.31 0.46
C -0.77 0.31 -1.90
O -0.76 0.32 -3.07
H 1.08 3.12 -0.38
H 1.65 1.45 -0.25
H 2.03 2.59 1.03
H -0.20 2.60 1.69
H -1.26 2.38 -0.55
H -1.93 1.44 0.79
H -1.00 -1.00 1.14
H 0.59 -1.98 -1.28
H -0.16 -4.15 -0.10
H 1.31 -3.54 0.63
H -0.24 -3.25 1.42

Bond lengths, start to saddle to product (Å; atoms in order): C6–C8 1.55, 2.09, 2.96